Lowest calculated barriers found (electronic energies, gas phase; relative to separate molecules; products apart, ions in contact; machine-learned potential)

reaction, reaction energy, barrier (kcal/mol)
C=CC1=CC(=O)OC1=O.CC(=O)O>>C=CC1=CC(=O)OC1(O)OC(C)=O,-1.4 ± 0.5,14.0 ± 0.5
C=CC1=CC(=O)OC1=O.CC(=O)O>>C[C@]1(O)OCC=C2C(=O)OC(=O)[C@@H]21,-0.9 ± 0.5,38.8 ± 0.5
C=CC1=CC(=O)OC1=O.CC(=O)O>>C=C(O)OC(C)C1=CC(=O)OC1=O,12.3 ± 0.5,48.1 ± 0.5
C=CC1=CC(=O)OC1=O.CC(=O)O>>CC(=O)OC/C=C1\CC(=O)OC1=O,-9.4 ± 0.5,55.5 ± 0.5
C=COC.COC(=O)C1=CC(=O)OC1=O>>COC1=C2C(=O)OC(=O)[C@H]2[C@H](OC)CO1,-12.0 ± 0.6,35.0 ± 0.6
C=COC.COC(=O)C1=CC(=O)OC1=O>>COC(=O)C1=C2OC[C@H](OC)[C@@H]1C(=O)O2,44.8 ± 0.6,64.2 ± 0.6
C=C/N=N\S.CS/C=C(\C)Br>>C/[S+]=C/C(C)(Br)C/C=N/[N-]S,12.1 ± 2.1,31.4 ± 2.2
C=C/N=N\S.CS/C=C(\C)Br>>C=C=NN(S)[C@H](SC)[C@@H](C)Br,-4.6 ± 0.8,45.9 ± 0.8
CC1=CC(=O)OC1=O.CS>>CSC(=O)/C=C(/C)C(=O)O,-6.4 ± 0.7,36.8 ± 0.7
CC1=CC(=O)OC1=O.CS>>CSC1(C)CC(=O)OC1=O,-19.5 ± 0.7,46.7 ± 0.7
CC1=CC(=O)OC1=O.CS>>CC1=CC(=O)[O+]=C1O.C[S-],44.2 ± 2.1,46.9 ± 2.2
CC1=CC(=O)OC1=O.CS>>CS[C@H]1C(=O)OC(=O)[C@@H]1C,-17.8 ± 0.7,48.8 ± 0.8
CC1=CC(=O)OC1=O.CS>>C=[SH+].Cc1cc(O)oc1[O-],54.8 ± 2.1,62.2 ± 2.1
C=CC(O)C(C)=C=O>>C[C@]12C[C@H](C1=O)[C@@H]2O,10.2 ± 0.3,44.3 ± 0.3
C=CC(O)C(C)=C=O>>CC#COC/C=C/O,33.7 ± 0.3,50.4 ± 0.4
C=CC(O)C(C)=C=O>>C=CC=O.CC#CO,40.2 ± 0.3,52.3 ± 0.3
C=CC(O)C(C)=C=O>>C/C=C/O.C=C=C=O,36.8 ± 0.3,58.3 ± 0.3
C=CC(O)C(C)=C=O>>C=C[C@H]1OC(=O)[C@@H]1C,-19.7 ± 0.3,62.4 ± 0.3
C=CC(O)C(C)=C=O>>C=C1C(=O)CCC1O,-24.8 ± 0.3,68.9 ± 2.0
C=CC(O)C(C)=C=O>>C=CC1OC(O)=C1C,13.2 ± 0.3,70.2 ± 0.5
C=[N+](C)[O-].O=C1C=C(C(F)F)C(=O)O1>>CN1COC2(OC(=O)C=C2C(F)F)O1,-13.2 ± 1.0,7.4 ± 1.0
C=C1C[C@]2(N)C[C@H]1SCO2>>C=C1CC(=N)CC1SCO,8.0 ± 0.7,50.4 ± 0.7
C=C1C[C@]2(N)C[C@H]1SCO2>>C=C1CC(N)=CC1SCO,8.8 ± 0.7,56.2 ± 0.7
C=C1C[C@]2(N)C[C@H]1SCO2>>CC1=CCC(N)(OC=S)C1,2.0 ± 0.7,62.0 ± 0.7
C=C1C[C@]2(N)C[C@H]1SCO2>>C=C(C)C1CC(=N)OCS1,6.0 ± 0.7,73.8 ± 0.7
C=C1C[C@]2(N)C[C@H]1SCO2>>C[C@]12C[C@]3(N)C[C@H]1S[C@H]2O3,-5.4 ± 0.7,90.1 ± 0.7
C=C1C[C@]2(N)C[C@H]1SCO2>>C=C1CC(=N)OCSC1C,6.6 ± 0.7,100.1 ± 0.7
O=C1C=C(c2ccncc2)C(=O)O1.O=[O+][O-]>>O=C1OC(=O)[C@]2(c3ccncc3)OOO[C@H]12,-42.1 ± 1.1,6.7 ± 1.1
O=C1C=C(c2ccncc2)C(=O)O1.O=[O+][O-]>>O=C1C=C(c2ccncc2OOO)C(=O)O1,-42.9 ± 1.1,34.2 ± 2.3